Easiest reactions found, calculated (gas phase, electronic energies; reactants and products apart; closed-shell steps only)

Reactant: C#CC(=C\C)/C(C)=C(\O)Cl
Product: C=C1/C(=C\C)C1(C)C(=O)Cl
Barrier: 162 ± 3 kJ/mol
Reaction energy: -7 ± 3 kJ/mol

Reactant: C#CC(=C\C)/C(C)=C(\O)Cl
Product: C=C=C(C=C)/C(C)=C(\O)Cl
Barrier: 207 ± 3 kJ/mol
Reaction energy: +16 ± 3 kJ/mol

Reactant: C/C=C(/O)CSC(O)CBr
Product: CC[C@@]1(O)CS[C@@H](CBr)O1
Barrier: 192 ± 3 kJ/mol
Reaction energy: -71 ± 3 kJ/mol

Reactant: C/C=C(/O)CSC(O)CBr
Product: C/C=C(/O)CS.O=CCBr
Barrier: 209 ± 3 kJ/mol
Reaction energy: +71 ± 3 kJ/mol

Reactant: C/C=C(/O)CSC(O)CBr
Product: CCC(=O)CSC(O)CBr
Barrier: 243 ± 3 kJ/mol
Reaction energy: -43 ± 3 kJ/mol

Reactant: C/C=C(/O)CSC(O)CBr
Product: Br.C=C(O)SC/C(O)=C\C
Barrier: 246 ± 3 kJ/mol
Reaction energy: +68 ± 3 kJ/mol

Reactant: C/C=C(/O)CSC(O)CBr
Product: C/C=C(/O)CS/C=C/Br.O
Barrier: 314 ± 3 kJ/mol
Reaction energy: +69 ± 3 kJ/mol

Reactant: CC(=O)NC=S.N[C@@H]1O[C@H](N)S1
Product: C[C@@](O)(NC=S)N[C@H]1O[C@@H](N)S1
Barrier: 180 ± 4 kJ/mol
Reaction energy: +2 ± 4 kJ/mol

Reactant: C=CN1NC1(C)F
Product: CC1(F)N=CCN1
Barrier: 151 ± 9 kJ/mol
Reaction energy: -202 ± 2 kJ/mol

Reactant: C=CN1NC1(C)F
Product: C=C[N-]/[NH+]=C(\C)F
Barrier: 186 ± 2 kJ/mol
Reaction energy: +40 ± 2 kJ/mol

Reactant: C=CN1NC1(C)F
Product: C=C(F)N/N=C\C
Barrier: 188 ± 2 kJ/mol
Reaction energy: -46 ± 2 kJ/mol

Reactant: C=CN1NC1(C)F
Product: CC(=N)/N=C\CF
Barrier: 239 ± 9 kJ/mol
Reaction energy: -131 ± 2 kJ/mol

Reactant: C=CN1NC1(C)F
Product: C=CN1N=C1C.F
Barrier: 250 ± 2 kJ/mol
Reaction energy: +102 ± 2 kJ/mol

Reactant: C=C(C)B(N)S.CNC1=NC1=O
Product: C/N=C1\C(=O)N1C(C)(C)B(N)S
Barrier: 162 ± 4 kJ/mol
Reaction energy: -48 ± 4 kJ/mol

Reactant: C=C(C)B(N)S.CNC1=NC1=O
Product: CC(CN(C)C1=NC1=O)B(N)S
Barrier: 222 ± 4 kJ/mol
Reaction energy: -79 ± 4 kJ/mol

Reactant: CO[C@@]1(F)OC=C[C@@]1(C)F
Product: CO[C@@]1(F)[C@@H](C=O)[C@@]1(C)F
Barrier: 240 ± 3 kJ/mol
Reaction energy: +101 ± 3 kJ/mol

Reactant: CO[C@@]1(F)OC=C[C@@]1(C)F
Product: C=C1C=COC1(F)OC.F
Barrier: 252 ± 3 kJ/mol
Reaction energy: +48 ± 3 kJ/mol

Reactant: CO[C@@]1(F)OC=C[C@@]1(C)F
Product: COC1(F)OC=C=C1C.F
Barrier: 295 ± 3 kJ/mol
Reaction energy: +300 ± 3 kJ/mol

Reactant: CO[C@@]1(F)OC=C[C@@]1(C)F
Product: CC1(F)C=COC1=O.CF
Barrier: 316 ± 3 kJ/mol
Reaction energy: +26 ± 3 kJ/mol

Reactant: CO[C@@]1(F)OC=C[C@@]1(C)F
Product: C[C@H](C=O)[C@@](C)(F)C(=O)F
Barrier: 322 ± 3 kJ/mol
Reaction energy: -77 ± 3 kJ/mol

Reactant: CO[C@@]1(F)OC=C[C@@]1(C)F
Product: CO/C=C\C(C)(F)C(=O)F
Barrier: 358 ± 3 kJ/mol
Reaction energy: +7 ± 3 kJ/mol

Reactant: CO[C@@]1(F)OC=C[C@@]1(C)F
Product: C[C@@]1(F)C[C@@H]2CO[C@@]1(F)O2
Barrier: 433 ± 3 kJ/mol
Reaction energy: -44 ± 3 kJ/mol

Reactant: CO[C@@]1(F)OC=C[C@@]1(C)F
Product: C#C[C@@](C)(F)[C@@](O)(F)OC
Barrier: 443 ± 3 kJ/mol
Reaction energy: +99 ± 3 kJ/mol

Reactant: CC(C)O[C@@H]1C[C@]1(C)Cl
Product: C=C(C)C(Cl)OC(C)C
Barrier: 175 ± 3 kJ/mol
Reaction energy: -50 ± 3 kJ/mol

Reactant: CC(C)O[C@@H]1C[C@]1(C)Cl
Product: C=C(Cl)CCOC(C)C
Barrier: 270 ± 3 kJ/mol
Reaction energy: -30 ± 3 kJ/mol

Reactant: CC(C)O[C@@H]1C[C@]1(C)Cl
Product: C/C(Cl)=C(\C)OC(C)C
Barrier: 284 ± 3 kJ/mol
Reaction energy: -44 ± 3 kJ/mol

Reactant: CC(C)O[C@@H]1C[C@]1(C)Cl
Product: C=C1CC1OC(C)C.Cl
Barrier: 302 ± 3 kJ/mol
Reaction energy: +133 ± 3 kJ/mol

Reactant: CC(C)O[C@@H]1C[C@]1(C)Cl
Product: CC1=CC1OC(C)C.Cl
Barrier: 315 ± 3 kJ/mol
Reaction energy: +150 ± 3 kJ/mol

Reactant: CCC(F)S
Product: CCC=S.F
Barrier: 196 ± 1 kJ/mol
Reaction energy: +51 ± 1 kJ/mol

Reactant: CCC(F)S
Product: C/C=C/S.F
Barrier: 247 ± 1 kJ/mol
Reaction energy: +55 ± 2 kJ/mol

Reactant: CCC(F)S
Product: CC.FC=S
Barrier: 342 ± 1 kJ/mol
Reaction energy: +87 ± 1 kJ/mol

Reactant: CCC(F)S
Product: CCC(F)=S.[H][H]
Barrier: 349 ± 2 kJ/mol
Reaction energy: +112 ± 1 kJ/mol

Reactant: CCC(F)S
Product: CC(S)CF
Barrier: 387 ± 2 kJ/mol
Reaction energy: +3 ± 1 kJ/mol

Reactant: C[C@@H]1C[C@@H]2COC=C21
Product: C[C@]12C[C@@H]3CO[C@H]1[C@@H]32
Barrier: 321 ± 8 kJ/mol
Reaction energy: -9 ± 1 kJ/mol

Reactant: C[C@@H]1C[C@@H]2COC=C21
Product: C=CCC1C=COC1
Barrier: 351 ± 8 kJ/mol
Reaction energy: -61 ± 1 kJ/mol

Reactant: C[C@@H]1C[C@@H]2COC=C21
Product: CC1CC2=C1[CH-][OH+]C2
Barrier: 360 ± 1 kJ/mol
Reaction energy: +325 ± 1 kJ/mol

Reactant: CCNC(=O)COC
Product: CC/N=C(/O)COC
Barrier: 219 ± 2 kJ/mol
Reaction energy: +71 ± 2 kJ/mol

Reactant: CCNC(=O)COC
Product: C=C.COCC(=N)O
Barrier: 269 ± 2 kJ/mol
Reaction energy: +144 ± 2 kJ/mol

Reactant: CCNC(=O)COC
Product: CCN/C(O)=C\OC
Barrier: 291 ± 2 kJ/mol
Reaction energy: +121 ± 2 kJ/mol

Reactant: CCNC(=O)COC
Product: C=C.COCC(N)=O
Barrier: 373 ± 2 kJ/mol
Reaction energy: +93 ± 2 kJ/mol

Reactant: CCNC(=O)COC
Product: CCN=C=O.COC
Barrier: 387 ± 2 kJ/mol
Reaction energy: +87 ± 2 kJ/mol

Reactant: CC(C)=C(C)O.N#CN1COO1
Product: C=C(O)C(C)(C)C(=N)N1COO1
Barrier: 111 ± 4 kJ/mol
Reaction energy: -103 ± 4 kJ/mol

Reactant: CC(C)=C(C)O.N#CN1COO1
Product: CC(C)=C(C)OC(=N)N1COO1
Barrier: 191 ± 4 kJ/mol
Reaction energy: -101 ± 4 kJ/mol

Reactant: C=CC(=C=C(C)N)OC
Product: C=CC#CC(C)=N.CO
Barrier: 195 ± 3 kJ/mol
Reaction energy: +68 ± 3 kJ/mol

Reactant: C=CC(=C=C(C)N)OC
Product: COC1=C(C(C)=N)C1C
Barrier: 205 ± 3 kJ/mol
Reaction energy: +59 ± 3 kJ/mol

Reactant: C=CC(=C=C(C)N)OC
Product: C=CC#CC(C)N.C=O
Barrier: 222 ± 3 kJ/mol
Reaction energy: +80 ± 3 kJ/mol

Reactant: C=CC(=C=C(C)N)OC
Product: C=O.CC=C=C=C(C)N
Barrier: 258 ± 3 kJ/mol
Reaction energy: +84 ± 3 kJ/mol

Reactant: C=CC(=C=C(C)N)OC
Product: CC/C=C(\C#CN)OC
Barrier: 324 ± 3 kJ/mol
Reaction energy: +30 ± 3 kJ/mol